[1,3] hydrogen shift: 25 computed examples (gas phase, electronic energies; closed-shell steps only; from a machine-learned potential)

barrier, reaction energy in kcal/mol
CC1(Br)OCCC1=O → CC1(Br)OCC=C1O: 78.0 ± 0.6, 10.8 ± 0.6
CCN1NC1S → CC[NH+]1NC1[S-]: 29.2 ± 0.4, 13.0 ± 0.4
CC(C)[C@@H](Cl)[C@@H](C)N → CC(C)[C-](Cl)C(C)[NH3+]: 70.5 ± 0.6, 67.0 ± 0.6
CCOC(CF)CC1=CN1 → CCOC(CF)CC1=NC1: 89.9 ± 2.1, -33.0 ± 0.7
CNCC(C)(F)/C(=C/S)CN → CNC[C@@](C)(F)[C@@H](C=S)CN: 63.7 ± 0.8, 1.1 ± 0.8
C=NOC/C(N)=C\CC → C=NOCC(=N)CCC: 65.3 ± 0.6, -3.4 ± 0.6
N[Si](O)(Cl)/C(P)=C\O → N[Si@@](O)(Cl)[C@@H](P)C=O: 55.5 ± 0.6, -2.1 ± 0.6
CC(/N=C/O)C1=NCCN1 → CC(NC=O)C1=NCCN1: 37.8 ± 0.7, -12.8 ± 0.7
C[N+](C)=C1CC1[N+](=O)[O-] → CN(C)C1=C([N+](=O)O)C1: 54.0 ± 0.7, 12.5 ± 0.7
CC(=O)[SH+]Cc1ccc(F)cc1 → CC(=O)SCC1C=C[C+](F)C=C1: 26.2 ± 0.8, 5.7 ± 0.8
CC1=NC(=O)C(CON)O1 → C=C1NC(=O)C(CON)O1: 76.7 ± 0.7, 7.6 ± 0.7
CCP1SC1C(=O)CCl → CCP1S/C1=C(/O)CCl: 64.6 ± 0.6, 14.1 ± 0.6
CCB(C)C#CN(C)C → C/C=[B-](/C)C=C=[N+](C)C: 62.6 ± 0.7, 40.9 ± 0.6
NC(F)/C=C(\S)NCS → NC(F)C/C(S)=N/CS: 55.7 ± 0.6, -6.0 ± 0.6
CC1=C(C)C(C)(S)N(CN)C1 → CC1=C(C)C(C)([S-])[NH+](CN)C1: 27.6 ± 0.8, 14.6 ± 0.8
CC/C=C(\C)OCC=N → CC/C=C(\C)O/C=C/N: 90.4 ± 0.6, 2.6 ± 0.6
O=CC1CCCS1 → O/C=C1\CCCS1: 69.9 ± 0.5, 8.5 ± 0.5
COCC(=C=NS)C(C)C → COC/C(=C/N=S)C(C)C: 57.8 ± 0.7, 3.1 ± 2.1
CC=C=NNSC(C)SC → C/C=C/N=N/SC(C)SC: 54.3 ± 0.7, -16.6 ± 0.7
CCP1SC1C(=O)CCl → CCP1SC1/C(O)=C\Cl: 66.0 ± 0.7, 8.0 ± 0.6
C#CSC(CN)C(=C)C → C#CS/C(C[NH3+])=C(/[CH2-])C: 57.3 ± 0.6, 48.4 ± 0.6
C=[N+](COC(F)(F)F)[B-](F)(F)F → C/[N+](=C/OC(F)(F)F)[B-](F)(F)F: 80.4 ± 0.8, -0.6 ± 0.8
CS[C@@]1(C)C[C@H]1N → CS[C@@]1(C)[CH-][C@H]1[NH3+]: 68.8 ± 0.5, 62.1 ± 0.5
CC[C@@](C)(N)[C@@H](O)C=S → CCC(C)(N)/C(O)=C\S: 61.3 ± 0.6, -2.0 ± 0.6
CC[C@@](C)(N)[C@@H](O)C=S → CCC(C)([NH3+])/C(O)=C\[S-]: 57.9 ± 0.6, 34.9 ± 0.6